Isomers by computed energy, eV (gas phase, electronic energies; best shapes found; ±0.03 eV)

| isomer | energy |
|---|---|
| CN(S)CC(C)(N)S | 0.00 |
| C[NH+]([S-])CC(C)(N)S | 0.36 |
| CN(S)CC(C)([NH3+])[S-] | 0.87 |
| CN(S)[CH-]C(C)([NH3+])S | 2.58 |

---

| isomer | energy |
|---|---|
| C=CN1CC[C@@H](N=N)[C@H]1Cl | 0.00 |
| C=CN(CC)C(Cl)C=[N+]=[N-] | 0.58 |
| C=C[NH+]1C[CH-]C(N=N)C1Cl | 3.50 |